Computed reactions, easiest found (gas phase, no zero-point energy; reactants and products apart; machine-learned potential)

Start: C[C@@]1(CF)C[C@]1(C)C=S
  CC(=C=S)CC(C)CF   activation energy 185 ± 9 kJ/mol   reaction energy -16 ± 3 kJ/mol
  C/C(C=S)=C/C(C)CF   activation energy 228 ± 9 kJ/mol   reaction energy -35 ± 3 kJ/mol

* * *

Start: C/N=C1\CN2NN12.FC1C=CNO1
  CN[C@@]1([C@@H]2C=NO[C@H]2F)CN2NN21   activation energy 96 ± 4 kJ/mol   reaction energy -133 ± 4 kJ/mol
  C=N[C@@]1([C@@H]2C[C@@H](F)ON2)CN2NN21   activation energy 144 ± 4 kJ/mol   reaction energy -80 ± 4 kJ/mol
  C=N[C@@]1([C@@H]2CNO[C@H]2F)CN2NN21   activation energy 148 ± 4 kJ/mol   reaction energy -91 ± 4 kJ/mol

* * *

Start: C=CC#COC1(C)CCN1
  C=C1CCN1.C=CC=C=O   activation energy 96 ± 3 kJ/mol   reaction energy -32 ± 3 kJ/mol
  C=CC=C=O.CC1=CCN1   activation energy 113 ± 3 kJ/mol   reaction energy -16 ± 3 kJ/mol
  C=CC(=C=O)CCC(C)=N   activation energy 231 ± 3 kJ/mol   reaction energy -196 ± 3 kJ/mol

* * *

Start: NC#CN(O)C(N)CO
  N=CCO.NC=C=NO   activation energy 129 ± 3 kJ/mol   reaction energy 16 ± 3 kJ/mol
  N[C@@H]1[C]N(O)[C@H](N)CO1   activation energy 169 ± 3 kJ/mol   reaction energy -35 ± 3 kJ/mol
  NC(O)=C=NC(N)CO   activation energy 169 ± 3 kJ/mol   reaction energy -181 ± 3 kJ/mol
  N/C=C\O.NC=C=NO   activation energy 173 ± 3 kJ/mol   reaction energy 18 ± 3 kJ/mol

* * *

Start: C=C1NC1(F)F.Cn1occoo1
  CN1OOCC(CC2=NC2(F)F)O1   activation energy 120 ± 4 kJ/mol   reaction energy -152 ± 4 kJ/mol

* * *

Start: N=CC(N)C#CC=C=CO
  C#N.NC=C=CC=C=CO   activation energy 170 ± 3 kJ/mol   reaction energy 22 ± 3 kJ/mol
  N=CC(N)/C=C1C=C\1C=O   activation energy 192 ± 3 kJ/mol   reaction energy 8 ± 3 kJ/mol
  N[C@@H]1C#CC=C2[C@H]1N[C@@H]2O   activation energy 271 ± 3 kJ/mol   reaction energy 98 ± 3 kJ/mol
  C#CC=C=CO.N=CC=N   activation energy 327 ± 3 kJ/mol   reaction energy 90 ± 3 kJ/mol